Loss of carbon dioxide, calculated (gas phase, no zero-point energy; products apart; ±0.5 kcal/mol)

reaction energy, barrier in kcal/mol
N=NC([SiH3])C(=O)O | N/N=C\[SiH3].O=C=O | -9.3 | 20.1
N=NC([SiH3])C(=O)O | N=[NH+][CH-][SiH3].O=C=O | 6.7 | 29.2
N=C(C#CO)C(=O)O | N=C=C=CO.O=C=O | -13.4 | 44.9
N=C=C(O)COC=O | C=C(O)C=N.O=C=O | -40.0 | 49.9